Reactions found by calculation (gas phase, electronic energies; products apart; closed-shell steps only; machine-learned potential)

reactant: C[C@H]1[C@@H](C)[CH2:1][C@:2]12[CH2:3][NH:4]2
product: C[C@H]1[C@@H](C)[CH2:1][CH2:3][C:2]1=[NH:4]
bonds: broken C1–C2, C3–N4; formed C1–C3
barrier: 62.2 ± 2.1 kcal/mol
reaction energy: -39.2 ± 0.6 kcal/mol

reactant: C[C@H]1C[C@:1]2(C[NH:2]2)[C@H:3]1C
product: CC(C[C:1]1=[N:2]C1)[CH2:3]C
bonds: broken C1–C3, N2–H4; formed C3–H4
barrier: 88.4 ± 0.6 kcal/mol
reaction energy: 0.1 ± 0.6 kcal/mol

reactant: C[C@H]1[C@@H](C)[CH2:1][C@:2]12C[NH:3]2
product: CC(C(C)[C:2]1=[N:3]C1)[CH3:1]
bonds: broken C1–C2, N3–H4; formed C1–H4
barrier: 88.9 ± 0.6 kcal/mol
reaction energy: -0.8 ± 0.6 kcal/mol


reactant: CC1(C(O[O:2][CH2:3][OH:4])=[NH:1])CO1
product: CC1(C(O[O-:2])=[NH2+:1])CO1.[CH2:3]=[O:4]
bonds: broken O2–C3, O4–H5; formed N1–H5
barrier: 24.4 ± 0.7 kcal/mol
reaction energy: 29.9 ± 0.7 kcal/mol

reactant: CC1(C(=N)O[O:1][CH2:2][OH:3])CO1
product: CC1(C(=N)O[OH:1])CO1.[CH2:2]=[O:3]
bonds: broken O1–C2, O3–H4; formed O1–H4
barrier: 55.0 ± 0.7 kcal/mol
reaction energy: 16.4 ± 0.7 kcal/mol

reactant: N=C(OOCO)[C:2]1([CH3:1])C[O:3]1
product: N=C(OOCO)[C:2](C[OH:3])=[CH2:1]
bonds: broken C1–H4, C2–O3; formed O3–H4
barrier: 67.8 ± 0.7 kcal/mol
reaction energy: -8.4 ± 0.7 kcal/mol


reactant: C=[C:1](C#[C:2]CS)[CH:3](C)[NH2:4]
product: C=[C:1]=C=[CH:2]CS.C[CH:3]=[NH:4]
bonds: broken C1–C3, N4–H5; formed C2–H5
barrier: 59.1 ± 0.6 kcal/mol
reaction energy: 28.7 ± 0.6 kcal/mol

reactant: C=C(C(C)N)[C:1]#[C:2]C[SH:3]
product: C=C(C(C)N)/[CH:1]=[C:2]1\C[S:3]1
bonds: broken S3–H4; formed C1–H4, C2–S3
barrier: 62.1 ± 0.6 kcal/mol
reaction energy: -8.3 ± 0.6 kcal/mol

reactant: C=[C:1](C#[C:2]CS)[CH:3](N)[CH3:4]
product: C=[C:1]=C=[CH:2]CS.N[CH:3]=[CH2:4]
bonds: broken C1–C3, C4–H5; formed C2–H5
barrier: 66.7 ± 0.7 kcal/mol
reaction energy: 31.7 ± 0.6 kcal/mol

reactant: CC(N)[C:2](C#CC[SH:3])=[CH2:1]
product: C[C@H](N)[C@@H:2]1C#CC[S:3][CH2:1]1
bonds: broken S3–H4; formed C1–S3, C2–H4
barrier: 88.6 ± 0.6 kcal/mol
reaction energy: 14.3 ± 0.7 kcal/mol